N#CCN=C=O with 9 partners: lowest computed barriers found (gas phase, electronic energies; relative to separate molecules; ±0.6 kcal/mol)

- dimethylborane → CB(C)O/C=N/CC#N (barrier 10.0 kcal/mol, reaction energy -42.4 kcal/mol)
- ozone → O=C=NCC1=NOOO1 (barrier 17.4 kcal/mol, reaction energy -20.2 kcal/mol)
- vinyl alcohol → N=C(CC=O)CN=C=O (barrier 20.1 kcal/mol, reaction energy -20.3 kcal/mol)
- methylamine → CN/C(O)=N\CC#N (barrier 30.1 kcal/mol, reaction energy -11.4 kcal/mol)
- methyl vinyl ether → COC(C)N=C=CN=C=O (barrier 35.5 kcal/mol, reaction energy 1.4 kcal/mol)
- hydroxylamine → N=C1CN1C(=O)NO (barrier 39.5 kcal/mol, reaction energy 12.6 kcal/mol)
- hydrogen cyanide → N=CN=C=CN=C=O (barrier 44.1 kcal/mol, reaction energy 17.7 kcal/mol)
- phosphine → N#CC/N=C(/O)P (barrier 46.2 kcal/mol, reaction energy -6.3 kcal/mol)
- ethanol → CCOC(=N)CN=C=O (barrier 49.8 kcal/mol, reaction energy -17.2 kcal/mol)